Addition: 6 computed examples (gas phase, electronic energies; relative to separate molecules)

barrier in kcal/mol
[CH2-][S+](C)C.[N-]=[N+]=NCF | C[S+](C)C[N-]/N=N/CF | 5.2 ± 0.7
C=C(F)c1nc(=S)oo1.FC(CS)N=S | CC(F)(S/N=C(\F)CS)c1nc(=S)oo1 | 21.0 ± 2.3
C#CC1=CC1C.N=C=CC(=O)Cl | C=C(C1=C[C@H]1C)[C@@H](C#N)C(=O)Cl | 21.5 ± 0.8
CC(C)OC=S.N=C(CS)CCl | CC(C)OC(S)N/C(=C\S)CCl | 34.3 ± 0.9
C=NCN=C=O.C[SiH2]C(C)P | C=NC/N=C/O[Si@H](C)[C@H](C)P | 36.4 ± 0.8
C=C(N)C(=O)F.CC(=O)SCCl | C=C(NC(C)(O)SCCl)C(=O)F | 42.8 ± 0.8